Calculated relative energies of isomers, kJ/mol (gas phase, no zero-point energy; best shapes found; from a machine-learned potential)

C=CC(=N)CCN  0
NCCC1=CCN1  83 ± 2
NC/C=C1/[CH-]C[NH2+]1  269 ± 2

CSc1ccc(N)o1  0
CSC1C=CC(=N)O1  7 ± 2
CSC1=CCC(=N)O1  18 ± 2

S=C1CCSC1  0
SC1=CCSC1  5 ± 2
C=C(S)C1CS1  74 ± 2
SCC1=CCS1  81 ± 2
C=C(S)CC=S  82 ± 2
CSCC=C=S  91 ± 2
S[C@@]12CS[C@@H]1C2  116 ± 2

C[Si](C)(C)COC(=O)CC(F)(F)F  0
C[Si]1(C)COC(O)(CC(F)(F)F)C1  39 ± 4
C[Si](C)(C)CO/C(O)=C\C(F)(F)F  112 ± 4

C[C@@H](N)[C@@]1(C)O[C@@]1(O)C=N  0
C[C@@H](N)[C@@](C)(O)C(O)=C=N  18 ± 3
C[C@@H](N)[C@@](C)(O)C([O-])=C=[NH2+]  49 ± 3

CS(=O)(=O)c1ccoc1  0
CS(=O)(=O)c1ccco1  10 ± 3
C=C=CC(=O)S(C)(=O)=O  123 ± 3
O=S1(=O)CC12C=CCO2  165 ± 3
C=S(=O)(O)c1ccco1  206 ± 3
CS1(=O)=C=CC(C=O)O1  270 ± 3

NC(=O)COC1=CC(=O)CC1  0
C#CCCC(=O)OCC(N)=O  102 ± 3
C#CCCC(=O)OCC(=N)O  150 ± 3
C#CCCC(=O)O/C=C(\N)O  208 ± 3
C#CC/C=C(/O)OCC(N)=O  213 ± 3
C=C=COC(=C)OCC(N)=O  264 ± 3
NC(=O)COC1(O)C=C=CC1  333 ± 3

COCC(=O)OCc1cccs1  0
C=C1SC=CC1OC(=O)COC  75 ± 4
CO/C=C1\OCC2(CC=CS2)O1  155 ± 4

C[Si](C)(C)CC(=O)OCB(O)O  0
C[Si](C)(C)CC1(O)OCB(O)O1  63 ± 4
C[Si](C)(C)/C=C(\O)OCB(O)O  111 ± 4

N#CC1=CC=C[SiH2]O1  0
N#Cc1ccc([SiH3])o1  108 ± 2
N#CC(=O)C=C=C[SiH3]  225 ± 2
N#CC1=[O+]C([SiH2-])C=C1  292 ± 2
N#C[C-]1C=CC(=[SiH2])[OH+]1  491 ± 2